Calculated reactions (electronic energies, gas phase; relative to separate molecules; closed-shell steps only; machine-learned potential)

C=C(CN)CS.C=CC1=NNO1

| product | barrier (kcal/mol) |
|---|---|
| N/C=C(/CS)CCCC1=NNO1 | 32.9 ± 0.9 |
| C=CC1ONN1C/C(=C/S)CN | 50.1 ± 0.8 |
| C=CC1=NN(C(C)(CN)CS)O1 | 51.2 ± 0.8 |

CC(N)(O)C#CN

| product | barrier (kcal/mol) |
|---|---|
| CC(=O)C#CN.N | 40.4 ± 0.5 |
| CC(O)=C=C=N.N | 46.6 ± 0.5 |
| CC(=N)C#CN.O | 48.6 ± 0.5 |
| CC(N)=C=C=N.O | 53.5 ± 0.5 |
| C#CN.CC(=N)O | 65.3 ± 0.5 |

O=C1C2CNN12

| product | barrier (kcal/mol) |
|---|---|
| [O-]C1=CC[NH+]=N1 | 3.0 ± 0.4 |

CC(=C=O)C(C)(F)C(C)C

| product | barrier (kcal/mol) |
|---|---|
| C=C(C(C)=C=O)C(C)C.F | 48.3 ± 0.7 |
| CC(=C=O)C(C)=C(C)C.F | 54.9 ± 0.7 |
| C[C@@H]1CC(=O)[C@@H](C)[C@]1(C)F | 59.9 ± 0.7 |
| C/C(F)=C(\C)C=O.C=CC | 69.7 ± 0.7 |
| CC(C)[C@@]1(F)CC(=O)[C@H]1C | 72.6 ± 0.7 |
| CC#CO.CC(C)=C(C)F | 73.3 ± 0.7 |
| CC(=O)/C(C)=C(/F)C(C)C | 75.7 ± 0.7 |

C=C1C(=C)C1N

| product | barrier (kcal/mol) |
|---|---|
| C=CC(=C)C=N | 31.8 ± 2.0 |
| C#CC(=C)CN | 50.8 ± 0.4 |
| C=C=C(N)C=C | 68.8 ± 0.4 |

CC(=C=CO)N=C=O

| product | barrier (kcal/mol) |
|---|---|
| CC1=NC(=O)/C1=C\O | 31.1 ± 0.6 |
| CC#CC=O.N=C=O | 42.3 ± 0.6 |
| C/C(=C\C=O)N=C=O | 44.2 ± 0.6 |
| C/C(=C/C=O)N=C=O | 44.4 ± 0.6 |
| C#C/C(C)=N\C(=O)O | 56.7 ± 0.6 |
| CC1=NC(=O)C(O)=C1 | 64.2 ± 0.6 |

CCC(C[SiH2]C)[SiH2]C

| product | barrier (kcal/mol) |
|---|---|
| CCC(C)[SiH2]C[SiH2]C | 87.0 ± 0.6 |
| CCCC[SiH2]C[SiH2]C | 87.6 ± 0.6 |
| C.C=C(C[SiH2]C)[SiH2]C | 91.9 ± 2.1 |
| C=[SiH2].CCCC[SiH2]C | 93.2 ± 0.6 |
| C.CCC(C=[SiH2])[SiH2]C | 94.6 ± 0.6 |
| C.CCC(=[SiH2])C[SiH2]C | 97.3 ± 0.6 |

C=C(CCC)/N=C/CC

| product | barrier (kcal/mol) |
|---|---|
| C=C.C=C(C)/N=C/CC | 60.2 ± 0.6 |
| C/C=C\N=C(/C)CCC | 62.1 ± 0.6 |
| C=C=NCCC.C=CC | 64.1 ± 0.6 |
| CCC/C(C)=N/C1CC1 | 64.7 ± 0.6 |
| C=C(CCC)N/C=C/C | 70.1 ± 0.6 |